Isomers, calculated energies in kJ/mol (electronic energies, gas phase; best shapes found; from a machine-learned potential)

| isomer | energy |
|---|---|
| N#C[C@@H]1CNC[C@@H]1Cl | 0 |
| N#CC1(Cl)CCNC1 | 11 ± 2 |
| C=NCC(C)(Cl)C#N | 54 ± 2 |
| C=NCCC(Cl)=C=N | 174 ± 2 |
| ClC12[C]NN(CC1)C2 | 251 ± 2 |

| isomer | energy |
|---|---|
| C=C(C(F)=S)N(S)CBr | 0 |
| C/C(C(F)=S)=[N+](\[S-])CBr | 9 ± 3 |
| FC1=C(N(S)CBr)CS1 | 37 ± 3 |
| C=C1N(CBr)SC1(F)S | 45 ± 3 |
| FCC(=C=S)N(S)CBr | 54 ± 3 |
| C=C(C(F)[S-])[N+](=S)CBr | 140 ± 9 |

| isomer | energy |
|---|---|
| CC1=CC(=O)N=NC1CO | 0 |
| C=C(C)OC/C=N\N=C=O | 32 ± 3 |
| C=C/N=N\C(=O)CC(C)=O | 42 ± 3 |
| C[C@@]12CC(=O)N=N[C@@H]1CO2 | 50 ± 3 |

| isomer | energy |
|---|---|
| C[C@@H]1N=CS[C@]1(C)S | 0 |
| CC(=S)C(C)NC=S | 18 ± 2 |
| C/C=C(/C)SSC=N | 42 ± 2 |
| C=C(S)C(C)NC=S | 47 ± 2 |
| CC(=S)C(C)/N=C/S | 75 ± 2 |

| isomer | energy |
|---|---|
| CC1NCC(=S)O1 | 0 |
| C[C@@H]1OC(=S)[C@@H]1N | 56 ± 2 |
| NCC(=S)CC=O | 58 ± 2 |
| C=COC(=S)CN | 87 ± 2 |
| C=CO/C(S)=C\N | 122 ± 2 |
| C/C=[O+]\C([S-])=C/N | 263 ± 9 |

| isomer | energy |
|---|---|
| N=C=C(CO)C(N)NN | 0 |
| NNC(N)C1=C(N)OC1 | 16 ± 3 |
| N=C=C(CO)C([NH3+])[N-]N | 215 ± 3 |